Calculated reaction energies (gas phase, electronic energies; products apart; ±0.03 eV)

CC1(O)ON=CCSC1=O

| product | reaction energy (eV) | kind |
|---|---|---|
| CC(=O)C(=O)SC/C=[NH+]\[O-] | 0.21 |  |
| CC(=O)C(=O)SC/C=N\O | -0.19 |  |
| C/C(O)=C1\OC(N=O)CS1 | 1.24 | [3,3] sigmatropic shift |
| CC(=O)C(=O)SCCN=O | 0.50 |  |
| C=C(O)C(=O)SCCN=O | 0.81 |  |
| C=CN1OC(=S)C(C)(O)O1 | 1.87 | [3,3] sigmatropic shift |
| CC1(O)OC(=N)CSC1=O | -1.82 |  |

CSC(C)(F)C1=NC1

| product | reaction energy (eV) | kind |
|---|---|---|
| C/C(F)=C1/CN1.C=S | 1.44 |  |
| C=C(SC)C1=NC1.F | 0.48 | loss of hydrogen fluoride |
| CSC(C)(F)CC#N | -1.82 |  |